Computed reactant, transition state and product (electronic energies, gas phase; ±0.03 eV)

CC1=NO[C@@H](C)S[C@H]1C → C/C=C(\C)N=O.CC=S (retro-[4+2] cycloaddition)

Reactant (Å):
C 1.9 -1.1 -0.7
C 0.6 -0.2 -0.7
N -0.4 -0.7 -1.4
O -1.5 0.2 -1.3
C -2.0 0.3 -0.0
C -2.6 -1.1 0.4
S -0.8 0.9 1.2
C 0.6 1.1 0.0
C 1.8 1.5 0.8
H 2.7 -0.5 -1.1
H 2.1 -1.4 0.3
H 1.7 -2.0 -1.3
H -2.8 1.0 -0.1
H -1.8 -1.8 0.5
H -3.4 -1.4 -0.3
H -3.1 -1.0 1.4
H 0.2 1.9 -0.7
H 1.6 2.4 1.3
H 2.1 0.8 1.5
H 2.6 1.7 0.1

Transition state (Å), 2.04 eV above it:
C 1.6 1.7 0.1
C 0.9 0.5 0.6
N -0.0 0.6 1.5
O -0.7 -0.4 1.8
C -2.0 -0.9 -0.0
C -3.1 0.0 0.4
S -1.0 -0.6 -1.3
C 1.1 -0.7 -0.1
C 2.1 -1.0 -1.1
H 1.3 2.1 -0.8
H 2.7 1.6 0.1
H 1.4 2.5 0.8
H -2.0 -1.9 0.4
H -2.8 1.1 0.2
H -4.0 -0.2 -0.1
H -3.3 -0.0 1.5
H 0.7 -1.6 0.5
H 2.1 -0.1 -1.9
H 3.1 -1.0 -0.7
H 1.9 -1.9 -1.7

Product (Å), at 1.78 eV:
C 1.4 1.8 0.1
C 1.0 0.5 0.7
N -0.0 0.6 1.7
O -0.6 -0.5 2.0
C -2.3 -1.0 -0.5
C -3.2 0.1 0.1
S -1.2 -0.7 -1.7
C 1.5 -0.7 0.3
C 2.5 -1.0 -0.7
H 0.7 2.0 -0.8
H 2.4 1.8 -0.2
H 1.2 2.6 0.8
H -2.5 -2.0 -0.1
H -3.0 1.1 -0.4
H -4.3 -0.2 -0.1
H -3.1 0.1 1.1
H 1.1 -1.6 0.9
H 2.9 -0.1 -1.1
H 3.4 -1.6 -0.3
H 2.1 -1.6 -1.5

Bond lengths, start to saddle to product (Å; atoms in order): O4–C5 1.42, 2.29, 3.09; S7–C8 1.83, 2.45, 3.41